Easiest reactions found, calculated (electronic energies, gas phase; reactants and products apart; closed-shell steps only; from a machine-learned potential)

product, barrier, reaction energy (kJ/mol)

From C#N.COCC=C=O
CO/C=C\C(=O)C=N	165 ± 2	-65 ± 2
C=CC(=O)/N=C\OC	168 ± 2	-109 ± 2
COCC1C=NC1=O	173 ± 2	-36 ± 2
C=NC(=O)/C=C\OC	181 ± 2	-61 ± 2
COCC#COC=N	192 ± 2	99 ± 2

From C#CC(C)=C=O
C#CC(=C)C=O	298 ± 1	-2 ± 1
C=C1C(=C)C1=O	326 ± 1	94 ± 1
C=C1C=CC1=O	368 ± 8	-47 ± 1
C#CC1=C(O)C1	409 ± 1	163 ± 1

From COC(=O)C(C)=C=O.[SiH4]
CO/C(O[SiH3])=C(\C)C=O	62 ± 3	-101 ± 3
COC(=O)/C(C)=C/O[SiH3]	113 ± 3	-175 ± 3
CO/C(O)=C(\C)C(=O)[SiH3]	145 ± 3	0 ± 3
COC(=O)C(C)([SiH3])C=O	146 ± 3	-103 ± 3
COC(O[SiH3])C(C)=C=O	168 ± 3	-73 ± 3

From C=CO.CC(S)=C=O
CC(=S)C(=O)C(C)O	78 ± 2	-133 ± 2
CC(S)C(=O)CC=O	109 ± 2	-153 ± 2
C=C(S)C(=O)C(C)O	177 ± 2	-130 ± 2
CC(S)(C=O)CC=O	199 ± 9	-139 ± 2

From C1=CCC=C1.CC(C)(C)CC=C=O
CC(C)(C)C/C=C(/O)C1C=CC=C1	147 ± 2	-72 ± 2
CC(C)(CC=C=O)CC1C=CCC1	252 ± 2	-67 ± 2

From CC(=O)NC(=O)C(=O)c1ccc(N)cc1
CC(=O)NC(=O)C(=O)C1=CCC(=N)C=C1	336 ± 4	123 ± 4

From S=CNOCC(=S)Cl
N=CS.O=CC(=S)Cl	144 ± 2	-77 ± 2
S=C(Cl)CO/N=C/S	154 ± 2	10 ± 2
C=C(S)Cl.O=NC=S	207 ± 2	165 ± 9
S=CNO/C=C(/S)Cl	256 ± 2	29 ± 2
NC=S.O=CC(=S)Cl	265 ± 2	-123 ± 2
S=C1NOCC1(S)Cl	266 ± 3	-56 ± 2

From C#N.CC(=C=O)C(C)C
CC(C)=C(C)C(=O)C=N	149 ± 3	-56 ± 3
C=C(C(=O)C=N)C(C)C	152 ± 3	-53 ± 3
C=NC(=O)C(C)=C(C)C	167 ± 3	-58 ± 3
C=NC(=O)C(=C)C(C)C	176 ± 3	-60 ± 3
CC(C)C1(C=N)CC1=O	247 ± 3	32 ± 3
C/C(=C(/O)C#N)C(C)C	257 ± 3	-95 ± 3